Calculated relative energies of isomers, kJ/mol (electronic energies, gas phase; best shapes found; machine-learned potential)

isomer,energy
CCC1SP1C(F)=C=S,0
CCC(=S)/P=C(\F)C=S,33 ± 3
CCC(=S)PC(F)=C=S,75 ± 3
CC/C(S)=P\C(F)=C=S,76 ± 3
CCC(=S)P1C(F)=C1S,104 ± 3

---

isomer,energy
CCC(N)(C=N)CN,0
CCC(=N)C(N)NC,15 ± 2
CC[C@]1(N)CN[C@H]1N,33 ± 2

---

isomer,energy
C=C/C=C(\C#CP)NC,0
C/C=C\C(=C=C=P)NC,3 ± 3
C/C=C\C(C#CP)=N\C,6 ± 3
C=CC1=C(NC)C/1=C\P,66 ± 3
CC=C=C(C#CP)NC,77 ± 3
CC#CC(=C=CP)NC,82 ± 3
CCC1=C(NC)C1=C=P,118 ± 3

---

isomer,energy
NC1=CS[C@H](F)[C@@](O)(N=O)N1,0
N=C(N)CSC(F)C(=O)N=O,28 ± 9
N[C@]12CS[C@H](F)C(=NO1)ON2,165 ± 9

---

isomer,energy
O=C/C(Br)=N\C=C\Cl,0
O=C[C@@]1(Br)N=C[C@H]1Cl,31 ± 2
O=C[C@]1(Br)[C@@H]2[C@H](Cl)N21,115 ± 2

---

isomer,energy
C=C1OCCC(C)=C1C,0
C=C/C(C)=C(/C)CC=O,38 ± 2
C=C=C(C)C(=C)CCO,119 ± 2
C#C/C(C)=C(\C)OCC,144 ± 2
C=C=C(C)C1(C)CCO1,158 ± 2

---

isomer,energy
S=C1CCNC1Br,0
SC1(Br)C=NCC1,10 ± 2
SC1=C(Br)NCC1,27 ± 2

---

isomer,energy
CC1=[O+]CC(C)O1,0
CC1(O)CCC=[O+]1,37 ± 1
C=CC/[O+]=C(/C)O,76 ± 1

---

isomer,energy
C[C@H]1C[C@](C)(C=N)C[SiH2]1,0
C[C@H]1C[C@@](C)(C[SiH3])C=N1,26 ± 3
C/C=C/C(C)(C)/C=N\[SiH3],61 ± 3
C/C=C/C(C)(C=N)C[SiH3],93 ± 3
C=C[C@H]1[C@@H](N)[C@@]1(C)C[SiH3],139 ± 3

---

isomer,energy
C=C1[SiH2]CC(=O)CC1=O,0
C=C1[SiH2]CC(=O)C=C1O,9 ± 3
C=C([SiH2]C=C=O)C(C)=O,42 ± 3
CC1=[SiH]CC(=O)CC1=O,48 ± 3
C=C1C[SiH2]C(=C=O)CO1,83 ± 3
O=C1CC2=C[SiH2]C1CO2,165 ± 3